Calculated start, saddle point and product (electronic energies, gas phase; from a machine-learned potential, ±0.6 kcal/mol)

O=[N+]([O-])C[N+](=O)[O-] → O=[N+](O)C=[N+]([O-])[O-] ([1,3] hydrogen shift)

9
reactant, positions in Å
C -0.36 0.40 -0.26
N 1.03 0.14 -0.72
O 1.40 -1.02 -0.74
O 1.66 1.12 -1.08
N -0.69 -0.53 0.85
O 0.04 -0.48 1.82
O -1.69 -1.21 0.72
H -1.03 0.20 -1.09
H -0.42 1.42 0.10

9
transition state, 58.1 kcal/mol above the reactant
C -0.22 0.42 -0.29
N 1.15 0.31 -0.72
O 1.73 -0.75 -0.55
O 1.61 1.29 -1.30
N -0.57 -0.54 0.77
O 0.01 -0.96 1.71
O -1.79 -0.88 0.45
H -1.54 -0.27 -0.54
H -0.45 1.42 0.06

9
product, +13.5 kcal/mol relative to the reactant
C 0.04 0.54 -0.19
N 1.46 0.60 -0.28
O 2.13 -0.39 -0.03
O 1.89 1.70 -0.63
N -0.59 -0.56 0.14
O -0.19 -1.68 0.44
O -1.98 -0.36 0.15
H -2.28 -1.24 0.42
H -0.52 1.42 -0.42

Changing bonds at start, saddle and product (Å; atoms numbered as listed): C1–H9 1.08, 1.08, 1.07; O3–H9 3.15, 3.14, 3.24


C=N[Si@H]1CO[C@@H](C)N1 → C=N[SiH](CO)/N=C/C

18
reactant, positions in Å
C -2.79 2.06 -0.27
N -1.61 1.71 0.03
Si -0.92 0.27 -0.68
C 0.79 0.53 -1.41
O 1.65 0.11 -0.34
C 1.08 -1.04 0.28
C 1.85 -1.31 1.55
N -0.34 -0.82 0.52
H -3.22 2.97 0.16
H -3.44 1.50 -0.96
H -1.92 -0.32 -1.61
H 1.04 1.56 -1.64
H 0.97 -0.08 -2.31
H 1.18 -1.88 -0.42
H 1.76 -0.47 2.22
H 2.91 -1.46 1.32
H 1.47 -2.21 2.03
H -0.54 -0.61 1.49

18
transition state, 63.8 kcal/mol above the reactant
C -3.11 1.78 -0.49
N -1.93 1.67 -0.04
Si -0.92 0.33 -0.49
C 0.83 0.91 -1.05
O 1.64 0.35 0.05
C 0.90 -1.10 0.39
C 1.79 -1.75 1.39
N -0.27 -0.51 0.86
H -3.72 2.64 -0.20
H -3.57 1.06 -1.17
H -1.59 -0.50 -1.53
H 0.98 1.99 -1.03
H 1.21 0.51 -1.98
H 0.90 -1.61 -0.59
H 1.87 -1.11 2.27
H 2.78 -1.94 0.98
H 1.34 -2.69 1.69
H 0.80 0.47 0.88

18
product, +10.2 kcal/mol relative to the reactant
C -2.84 1.11 -1.01
N -1.82 1.31 -0.29
Si -0.28 0.58 -0.67
C 0.99 1.91 -0.99
O 2.31 1.37 -0.81
C 0.36 -1.51 0.81
C 0.87 -2.24 2.01
N 0.30 -0.25 0.75
H -3.79 1.59 -0.77
H -2.85 0.45 -1.89
H -0.42 -0.36 -1.81
H 0.83 2.78 -0.33
H 0.94 2.28 -2.01
H 0.04 -2.15 -0.03
H 1.22 -1.54 2.76
H 1.67 -2.93 1.72
H 0.06 -2.86 2.43
H 2.33 0.97 0.06

Bond lengths, start to saddle to product (Å; atoms in order): O5–C6 1.43, 1.66, 3.84; N8–H18 1.01, 1.45, 2.47; O5–H18 2.95, 1.19, 0.96


FC#CN1[C@@H]2CCS[C@@H]21 → FC=C=NC1C=CCS1

15
reactant, positions in Å
F 3.21 -1.98 -0.31
C 2.10 -1.45 -0.67
C 1.05 -0.97 -0.99
N -0.12 -0.45 -1.46
C -0.71 0.75 -0.84
C -0.17 1.28 0.47
C -0.13 0.15 1.50
S -1.34 -1.12 1.00
C -1.36 -0.56 -0.68
H -1.07 1.47 -1.56
H -0.85 2.07 0.80
H 0.82 1.72 0.34
H 0.86 -0.31 1.54
H -0.40 0.50 2.50
H -2.23 -0.86 -1.25

15
transition state, 25.3 kcal/mol above the reactant
F 3.00 -1.06 -0.01
C 1.91 -0.62 -0.58
C 0.92 -0.99 -1.27
N -0.25 -0.71 -1.74
C -0.88 0.80 -0.64
C 0.02 1.03 0.43
C -0.25 0.07 1.59
S -1.16 -1.35 0.88
C -1.34 -0.60 -0.74
H -1.13 1.52 -1.40
H 0.19 2.07 0.69
H 1.11 0.63 -0.01
H 0.68 -0.29 2.04
H -0.87 0.53 2.35
H -2.30 -0.81 -1.19

15
product, -35.4 kcal/mol relative to the reactant
F 2.53 -2.91 -1.44
C 2.36 -1.60 -1.14
C 1.20 -1.02 -1.30
N 0.15 -0.44 -1.56
C -1.24 1.14 -0.39
C -1.05 1.64 0.83
C -0.59 0.67 1.88
S -0.64 -0.97 1.09
C -0.94 -0.31 -0.58
H -1.54 1.73 -1.25
H -1.19 2.68 1.07
H 3.24 -1.11 -0.75
H 0.41 0.91 2.23
H -1.26 0.66 2.73
H -1.78 -0.85 -1.02

Changing bonds at start, saddle and product (Å; atoms numbered as listed): N4–C5 1.48, 1.97, 2.41; C6–H12 1.09, 1.24, 5.33; C2–H12 3.57, 1.59, 1.08